Computed reactions, easiest found (electronic energies, gas phase; reactants and products apart; from a machine-learned potential)

# C=P.[N-]=[N+]=Cc1ccc(F)cc1
  Fc1ccc(C2N=NCP2)cc1   energy change -37 ± 1 kcal/mol, activation energy 1 ± 1 kcal/mol  ([3+2] cycloaddition)
  C=[PH]=N/N=C/c1ccc(F)cc1   energy change -6 ± 1 kcal/mol, activation energy 17 ± 1 kcal/mol  (addition)
  [N-]=[N+]=CC1=C[C@@H]2PC[C@H]1C=C2F   energy change -8 ± 1 kcal/mol, activation energy 19 ± 1 kcal/mol  ([4+2] cycloaddition)
  [N-]=[N+]=CC1=C[C@@H]2CP[C@H]1C=C2F   energy change -8 ± 1 kcal/mol, activation energy 19 ± 1 kcal/mol  ([4+2] cycloaddition)
  Fc1ccc(/C=N/N2CP2)cc1   energy change -19 ± 1 kcal/mol, activation energy 20 ± 1 kcal/mol  ([2+1] cycloaddition)
  [N-]=[N+]1C=C2C=CC(F)=CC2PC1   energy change 16 ± 1 kcal/mol, activation energy 30 ± 1 kcal/mol  ([4+2] cycloaddition)
  CPC1C=C(F)C=CC1=C=[N+]=[N-]   energy change 10 ± 1 kcal/mol, activation energy 35 ± 1 kcal/mol  (addition)

* * *

# C=P.C=[N+]=[N-]
  C1N=NCP1   energy change -40 ± 1 kcal/mol, activation energy 1 ± 1 kcal/mol  ([3+2] cycloaddition)
  C1CPN=N1   energy change -43 ± 1 kcal/mol, activation energy 4 ± 1 kcal/mol  ([3+2] cycloaddition)
  C=NN1CP1   energy change -16 ± 1 kcal/mol, activation energy 20 ± 1 kcal/mol  ([2+1] cycloaddition)
  C#[N+][N-]PC   energy change -9 ± 1 kcal/mol, activation energy 23 ± 1 kcal/mol  (addition)
  C=NN=[PH]=C   energy change -2 ± 1 kcal/mol, activation energy 25 ± 1 kcal/mol  (addition)

* * *

# C=P.[N-]=[N+]=Cc1cccs1
  c1csc(C2N=NCP2)c1   energy change -38 ± 1 kcal/mol, activation energy 1 ± 1 kcal/mol  ([3+2] cycloaddition)
  c1csc(C2CPN=N2)c1   energy change -41 ± 1 kcal/mol, activation energy 2 ± 1 kcal/mol  ([3+2] cycloaddition)
  N#N.c1csc(C2CP2)c1   energy change -74 ± 1 kcal/mol, activation energy 11 ± 1 kcal/mol
  C(=N/N1CP1)/c1cccs1   energy change -22 ± 1 kcal/mol, activation energy 22 ± 1 kcal/mol  ([2+1] cycloaddition)
  C=PN/N=C\c1cccs1   energy change -33 ± 1 kcal/mol, activation energy 36 ± 1 kcal/mol  (addition)

* * *

# C=[N+]=[N-].P
  C=NN=[PH3]   energy change 5 ± 1 kcal/mol, activation energy 22 ± 1 kcal/mol  (addition)
  C1N=N[PH3]1   energy change 17 ± 1 kcal/mol, activation energy 23 ± 1 kcal/mol  ([3+1] cycloaddition)
  C=[PH3].N#N   energy change -26 ± 1 kcal/mol, activation energy 26 ± 1 kcal/mol  (substitution at carbon)
  N=NCP   energy change -16 ± 1 kcal/mol, activation energy 34 ± 1 kcal/mol  (addition)
  CP.N#N   energy change -73 ± 1 kcal/mol, activation energy 34 ± 1 kcal/mol
  C=NNP   energy change -24 ± 1 kcal/mol, activation energy 38 ± 1 kcal/mol  (addition)

* * *

# P.[N-]=[N+]=CC(F)(F)F
  FC(F)(F)C1N=N[PH3]1   energy change 18 ± 1 kcal/mol, activation energy 23 ± 1 kcal/mol  ([3+1] cycloaddition)
  FC(F)(F)C/N=N\P   energy change -12 ± 1 kcal/mol, activation energy 27 ± 1 kcal/mol  (addition)
  FC(F)(F)/C=N/NP   energy change -26 ± 1 kcal/mol, activation energy 39 ± 1 kcal/mol  (addition)

* * *

# P.[N-]=[N+]=Cc1ccncc1
  PN/N=C\c1ccncc1   energy change -20 ± 1 kcal/mol, activation energy 44 ± 2 kcal/mol  (addition)

* * *

# C=CCC=[N+]=[N-].P
  C=CC/C=N\N=[PH3]   energy change -1 ± 1 kcal/mol, activation energy 24 ± 1 kcal/mol  (addition)
  C=CC/C=N\NP   energy change -26 ± 1 kcal/mol, activation energy 37 ± 1 kcal/mol  (addition)

* * *

# O=P(O)(O)O.[N-]=[N+]=CN
  C=N.N#N.O=P(O)(O)O   energy change -51 ± 1 kcal/mol, activation energy -6 ± 1 kcal/mol  (loss of nitrogen)
  NC1N=NP(O)(O)(O)O1   energy change -5 ± 1 kcal/mol, activation energy 22 ± 1 kcal/mol  ([3+2] cycloaddition)
  [N-]=[N+]=CNP(O)(O)(O)O   energy change 19 ± 1 kcal/mol, activation energy 29 ± 1 kcal/mol  (addition)